Lowest calculated barriers found (gas phase, electronic energies; reactants and products apart; closed-shell steps only; machine-learned potential)

C#CC(C=C)OC=N

| product | barrier (kcal/mol) | reaction energy (kcal/mol) | kind |
|---|---|---|---|
| C=CC=C=CNC=O | 37.9 ± 0.6 | -24.3 ± 0.6 | [3,3] sigmatropic shift |
| C#C/C=C/C.N=C=O | 49.9 ± 0.6 | -16.5 ± 0.6 | loss of isocyanic acid |
| C#CC=C=C.NC=O | 63.6 ± 0.6 | 10.2 ± 0.6 |  |
| C#CC(O)C=C.C#N | 65.9 ± 0.6 | 11.9 ± 0.6 | loss of hydrogen cyanide |
| C#C[C@H]1OC=N[C@@H]1C | 75.8 ± 0.6 | -18.2 ± 0.6 |  |
| C=CC1OC=NC1=C | 76.6 ± 2.1 | -34.8 ± 0.6 |  |

C=CC(C#CC)OC=N

| product | barrier (kcal/mol) | reaction energy (kcal/mol) | kind |
|---|---|---|---|
| C=CC=C=C(C)NC=O | 35.3 ± 0.6 | -20.1 ± 0.6 | [3,3] sigmatropic shift |
| C=CC=C=CC.N=C=O | 48.3 ± 0.6 | -13.2 ± 0.6 | loss of isocyanic acid |
| C=C=C1[C@H](C)[C@@H]1OC=N | 57.2 ± 0.6 | 15.7 ± 0.6 |  |
| C#C.CC=C=COC=N | 72.9 ± 0.6 | 41.5 ± 0.6 | loss of acetylene |

C=CC=C.COC(=O)OCCF

| product | barrier (kcal/mol) | reaction energy (kcal/mol) | kind |
|---|---|---|---|
| COC1(OCCF)CC=CCO1 | 49.2 ± 0.8 | -2.4 ± 0.8 | [4+2] cycloaddition |
| C=CC(CC(=O)OCCF)OC | 58.9 ± 0.8 | -9.1 ± 0.8 |  |
| C=C=CCC(O)(OC)OCCF | 64.0 ± 0.8 | 19.2 ± 0.8 | addition |
| C=C=CCOC(OC)OCCF | 80.8 ± 0.8 | 32.9 ± 0.8 | addition |
| C=CC(C)COC(=O)OCCF | 83.2 ± 0.8 | -23.0 ± 0.8 |  |
| COC/C=C/CC(=O)OCCF | 83.4 ± 0.8 | -7.1 ± 0.8 |  |
| C=CCCC(CF)OC(=O)OC | 88.6 ± 0.9 | -22.6 ± 0.8 | addition |

C=CC=C.COC(=O)OCC1CO1

| product | barrier (kcal/mol) | reaction energy (kcal/mol) | kind |
|---|---|---|---|
| CO[C@]1(OC[C@H]2CO2)CC=CCO1 | 49.7 ± 0.5 | -3.2 ± 0.5 | [4+2] cycloaddition |
| C=C=CC[C@](O)(OC)OC[C@@H]1CO1 | 65.4 ± 0.5 | 19.2 ± 0.5 | addition |

C=CC=C.COC(=O)OC

| product | barrier (kcal/mol) | reaction energy (kcal/mol) | kind |
|---|---|---|---|
| COC1(OC)CC=CCO1 | 49.0 ± 0.4 | -1.5 ± 0.4 | [4+2] cycloaddition |
| C=CC(COC)C(=O)OC | 63.0 ± 0.4 | -6.5 ± 0.4 |  |
| COC/C=C\CC(=O)OC | 66.5 ± 0.5 | -5.6 ± 0.4 |  |
| C=CC(CC)OC(=O)OC | 79.0 ± 0.5 | -23.9 ± 0.4 |  |

C=CC=C.CCOC(=O)OC

| product | barrier (kcal/mol) | reaction energy (kcal/mol) | kind |
|---|---|---|---|
| C/C=C\CCOC(=O)OCC | 56.5 ± 2.1 | -23.9 ± 0.4 | addition |
| C=C=CCOC(OC)OCC | 81.2 ± 0.4 | 33.5 ± 0.4 | addition |
| C=CC(C)CCOC(=O)OC | 95.4 ± 0.5 | -19.6 ± 0.4 | addition |

C=CC=C.COC(=O)OCC1CC1

| product | barrier (kcal/mol) | reaction energy (kcal/mol) | kind |
|---|---|---|---|
| COC1(OCC2CC2)CC=CCO1 | 50.0 ± 0.5 | -1.3 ± 0.5 | [4+2] cycloaddition |
| C/C=C\CCOC(=O)OCC1CC1 | 54.3 ± 2.1 | -23.5 ± 0.5 | addition |

C=C/C=C\OC.COC(=O)OCBr

| product | barrier (kcal/mol) | reaction energy (kcal/mol) | kind |
|---|---|---|---|
| CO/C=C\C(COC)C(=O)OCBr | 61.9 ± 0.9 | -7.5 ± 0.9 |  |
| C=C=C[C@H](OC)[C@](O)(OC)OCBr | 66.5 ± 0.9 | 19.9 ± 0.9 | addition |
| CC/C=C/C(OC)OC(=O)OCBr | 71.1 ± 0.9 | -25.7 ± 0.9 |  |